Computed reactions, easiest found (gas phase, electronic energies; products apart; from a machine-learned potential, ±0.6 kcal/mol)

Reactions of C[SiH2]N(CF)C(C)(C)O

| product | barrier (kcal/mol) | reaction energy (kcal/mol) |
|---|---|---|
| CC(C)=O.C[SiH2]NCF | 48.5 | +8.0 |
| [CH2-][SiH2][NH+](CF)C(C)(C)O | 70.4 | +60.5 |
| C=C(C)O.C[SiH2]NCF | 72.2 | +19.0 |
| C.C[SiH2]N(CF)C(C)=O | 77.1 | -5.3 |
| C[SiH2]N(CF)CC(C)O | 96.5 | +4.2 |
| C[SiH](NCF)C(C)(C)O | 107.0 | -5.4 |

* * *

Reactions of CC[SiH]1CCN1OC

| product | barrier (kcal/mol) | reaction energy (kcal/mol) |
|---|---|---|
| CC[SiH](OC)N1CC1 | 46.7 | -54.7 |
| C=C.CC/[SiH]=N\OC | 57.6 | +48.0 |
| C=C.CON1CC[SiH2]1 | 71.4 | +35.4 |

* * *

Reactions of C=C/N=C/C1(C)CCN1CS

| product | barrier (kcal/mol) | reaction energy (kcal/mol) |
|---|---|---|
| C=C/N=C/C1(C)CC[NH+]1C[S-] | 29.9 | +14.9 |
| C=CN[C@H]1SCN2CC[C@@]12C | 35.1 | -14.3 |
| C=CN=C.CC1=[N+](C[S-])CC1 | 56.9 | +42.3 |
| C/C=N/[C@H]1C[C@@]12CCN2CS | 91.6 | +10.8 |